Computed reactant, transition state and product (electronic energies, gas phase; ±1.3 kcal/mol)

CC1(CS)CCOO1 → CC1(O)CCOSC1

18
reactant, positions in Å
C -0.30 -1.03 1.56
C -0.03 -0.02 0.46
C 0.89 1.08 0.98
S 1.28 2.41 -0.18
C 0.45 -0.68 -0.84
C -0.74 -0.47 -1.77
O -1.32 0.74 -1.31
O -1.32 0.54 0.13
H 0.63 -1.46 1.93
H -0.81 -0.54 2.40
H -0.94 -1.83 1.19
H 0.46 1.50 1.88
H 1.86 0.64 1.25
H 0.01 2.68 -0.51
H 1.33 -0.16 -1.23
H 0.69 -1.73 -0.70
H -1.46 -1.29 -1.69
H -0.47 -0.31 -2.81

18
transition state, 46.1 kcal/mol above the reactant
C -0.01 -0.78 1.93
C -0.29 -0.02 0.63
C 0.71 1.14 0.47
S 0.03 2.32 -0.71
C -0.19 -0.99 -0.57
C 0.12 -0.29 -1.90
O -0.65 0.86 -2.12
O -1.57 0.46 0.72
H 1.04 -1.09 1.96
H -0.21 -0.14 2.79
H -0.64 -1.66 1.98
H 0.87 1.66 1.41
H 1.67 0.80 0.08
H -1.22 2.10 -0.23
H 0.60 -1.72 -0.36
H -1.14 -1.52 -0.63
H -0.11 -0.98 -2.72
H 1.19 -0.07 -1.97

18
product, -44.6 kcal/mol relative to the reactant
C 0.08 -0.70 1.92
C -0.20 0.03 0.61
C 0.77 1.20 0.46
S 0.42 2.15 -1.05
C -0.08 -0.94 -0.57
C -0.03 -0.23 -1.92
O -0.61 1.08 -1.82
O -1.54 0.51 0.73
H 1.11 -1.05 1.95
H -0.09 -0.03 2.76
H -0.59 -1.55 2.01
H 0.68 1.87 1.31
H 1.79 0.81 0.41
H -1.76 0.93 -0.10
H 0.81 -1.55 -0.45
H -0.95 -1.60 -0.52
H -0.61 -0.75 -2.68
H 1.00 -0.12 -2.28

Changing bonds at start, saddle and product (Å; atoms numbered as listed): S4-H14 1.34, 1.36, 2.67; O7-O8 1.46, 3.01, 2.78; S4-O7 3.29, 2.13, 1.67; O8-H14 2.60, 1.93, 0.96